Calculated reactions, lowest barriers found (gas phase, electronic energies; relative to separate molecules; products apart, ions in contact; closed-shell steps only; from a machine-learned potential)

Reactions of CC/C=C/C(C)(Cl)CP(C)C

| product | barrier (kcal/mol) | reaction energy (kcal/mol) | kind |
|---|---|---|---|
| CC/C=C/C(C)=C/P(C)C.Cl | 42.4 ± 0.8 | 13.7 ± 0.8 | loss of hydrogen chloride |
| CC/C=C/C(C)=C\P(C)C.Cl | 44.0 ± 0.8 | 13.9 ± 0.8 | loss of hydrogen chloride |
| CC[C@@H]1C[C@@](Cl)(CP(C)C)C1 | 88.9 ± 2.1 | 2.1 ± 0.8 |  |


Reactions of C=C(C)[C@]12C[C@@]1(Cl)S[C@@H]2C

| product | barrier (kcal/mol) | reaction energy (kcal/mol) | kind |
|---|---|---|---|
| C=C(C)/C(=C\C)CC(=S)Cl | 36.3 ± 2.1 | -10.1 ± 0.7 |  |
| C=CSC1(Cl)CC1=C(C)C | 54.9 ± 0.7 | 11.9 ± 0.7 |  |
| CC1=C2C[C@](Cl)(C1)S[C@@H]2C | 61.8 ± 2.1 | 4.9 ± 0.7 | [1,3] shift of a group |


Reactions of C/C(S)=[NH+]\CN

| product | barrier (kcal/mol) | reaction energy (kcal/mol) | kind |
|---|---|---|---|
| C/C(S)=N\C[NH3+] | 27.3 ± 0.4 | 6.8 ± 0.4 | [1,3] hydrogen shift |
| CC1(S)NC[NH2+]1 | 33.0 ± 0.4 | 23.2 ± 0.4 | ring closure (ring of 4) |
| C=C([SH2+])NCN | 74.3 ± 0.5 | 49.3 ± 0.4 | [1,3] hydrogen shift |
| C/C(S)=N\C=[NH2+].[H][H] | 83.7 ± 0.5 | 26.2 ± 0.4 | loss of hydrogen |


Reactions of C[C@H]1[C@@]2(C)CC[C@]1(C)[C@H](Br)C2

| product | barrier (kcal/mol) | reaction energy (kcal/mol) | kind |
|---|---|---|---|
| Br.C[C@H]1[C@]2(C)C=C[C@@]1(C)CC2 | 55.5 ± 0.8 | 26.8 ± 0.8 | loss of hydrogen bromide |
| CC[C@]1(C)CCC(C)=C[C@H]1Br | 111.5 ± 0.8 | 9.4 ± 0.8 |  |


Reactions of N/C(S)=C\CCNO

| product | barrier (kcal/mol) | reaction energy (kcal/mol) | kind |
|---|---|---|---|
| [NH3+]/C([S-])=C\CCNO | 36.6 ± 0.6 | 21.2 ± 0.6 | [1,3] hydrogen shift |
| N/C(S)=C\CC[NH2+][O-] | 49.8 ± 0.6 | 13.2 ± 0.6 | [1,2] hydrogen shift |
| N=CC/C=C(\N)S.O | 62.9 ± 0.6 | -21.7 ± 0.6 | loss of water |


Reactions of CC/C=C/C(=O)CCN(C)S

| product | barrier (kcal/mol) | reaction energy (kcal/mol) | kind |
|---|---|---|---|
| CC/C=C/C1(O)CCN(C)S1 | 43.5 ± 2.1 | -2.9 ± 0.8 |  |
| CCC=C=C(O)CCN(C)S | 70.5 ± 0.8 | 27.1 ± 0.8 | [1,3] hydrogen shift |
| C/C=C/C=C(/O)CCN(C)S | 88.8 ± 0.8 | 9.3 ± 0.8 | [1,5] hydrogen shift |


Reactions of C=C(F)BNO.NC(N)(O)N=O

| product | barrier (kcal/mol) | reaction energy (kcal/mol) | kind |
|---|---|---|---|
| C=C(F)B(NO)OC(N)(N)N=O.[H][H] | 39.0 ± 0.8 | -9.0 ± 0.8 |  |
| C[C@](F)(BNO)N[C@](N)(O)N=O | 57.0 ± 0.8 | -21.1 ± 0.8 | addition |


Reactions of C=C(CC(C)O)S/C(C)=C\C

| product | barrier (kcal/mol) | reaction energy (kcal/mol) | kind |
|---|---|---|---|
| C.C=C(CC=O)S/C(C)=C\C | 92.3 ± 2.1 | 11.9 ± 0.8 | loss of methane |
| C/C=C1/CC[C@H](C[C@@H](C)O)S1 | 101.9 ± 0.8 | -20.0 ± 0.8 |  |
| C=C1C[C@H](O)C[C@@H](C)[C@@H](C)S1 | 104.1 ± 0.8 | -13.6 ± 0.8 |  |


Reactions of Cc1sccc1N(C)CF

| product | barrier (kcal/mol) | reaction energy (kcal/mol) | kind |
|---|---|---|---|
| CC1(C)SC=C/C1=N\CF | 88.0 ± 0.7 | 3.6 ± 0.7 | [1,3] shift of a group |


Reactions of CC1(F)N=CCON1

| product | barrier (kcal/mol) | reaction energy (kcal/mol) | kind |
|---|---|---|---|
| CC1=NOCC=N1.F | 40.4 ± 0.6 | 5.6 ± 0.6 | loss of hydrogen fluoride |
| C=CNC(C)(F)N=O | 58.1 ± 0.6 | 18.5 ± 0.6 |  |
| C/C(F)=N/C=C\ON | 59.4 ± 0.6 | 11.4 ± 0.6 |  |
| CC(N)(F)/N=C\C=O | 61.4 ± 2.1 | -28.0 ± 0.6 |  |
| CNC1(F)N=CCO1 | 77.2 ± 0.6 | -35.7 ± 0.6 |  |


Reactions of BC(C)(NC[SiH3])OC=O

| product | barrier (kcal/mol) | reaction energy (kcal/mol) | kind |
|---|---|---|---|
| B/C(C)=N\C[SiH3].O=CO | 15.1 ± 0.6 | 10.3 ± 0.6 | loss of formic acid |


Reactions of N=COC=C=O.O=COC1CN1

| product | barrier (kcal/mol) | reaction energy (kcal/mol) | kind |
|---|---|---|---|
| N=COCC(=O)N1CC1OC=O | 25.9 ± 0.8 | -43.1 ± 0.8 | addition |
| O=C=CO/C=N/[C@H](O)O[C@H]1CN1 | 45.2 ± 0.8 | -0.3 ± 0.8 | addition |